Computed reactant, transition state and product (gas phase, no zero-point energy; ±1.3 kcal/mol)

C#CN(O)C(=O)N=S → O=C=NSC=C=NO ([3,3] sigmatropic shift)

Reactant (Å):
C -1.0 1.8 -1.3
C -0.6 0.7 -0.8
N -0.2 -0.5 -0.3
O -0.8 -1.6 -0.8
C 0.8 -0.7 0.6
O 1.1 -1.8 1.0
N 1.5 0.5 1.0
S 1.0 1.2 2.3
H -1.3 2.7 -1.7
H -0.4 -2.3 -0.3

Transition state (Å), 11.2 kcal/mol above it:
C 0.5 1.9 -0.7
C -0.2 0.9 -0.7
N -0.6 -0.3 -0.5
O -1.9 -0.4 0.1
C 0.3 -1.3 0.3
O -0.1 -2.3 0.7
N 1.6 -0.8 0.3
S 1.8 0.6 1.0
H 1.0 2.8 -1.2
H -2.0 -1.4 0.2

Product (Å), at -40.6 kcal/mol:
C 0.7 1.5 -0.2
C -0.3 0.8 -0.6
N -1.1 0.0 -1.1
O -2.2 -0.3 -0.2
C 1.0 -1.6 0.7
O 0.2 -2.4 0.8
N 1.9 -0.8 0.5
S 2.2 0.8 0.6
H 0.8 2.6 -0.3
H -2.7 -0.9 -0.7

Changing bonds at start, saddle and product (Å; atoms numbered as listed): N3–C5 1.36, 1.51, 3.15; C1–S8 4.11, 2.53, 1.75


B1CCC12CN2 → N=C1CBCC1

Reactant (Å):
B 0.9 -0.7 0.8
C 1.3 0.8 0.8
C -0.2 1.1 0.3
C -0.4 -0.4 0.1
C -0.8 -0.9 -1.3
N -1.7 -1.1 -0.2
H 1.4 -1.7 1.3
H 1.6 1.3 1.7
H 2.0 1.0 0.0
H -0.8 1.5 1.1
H -0.3 1.8 -0.5
H -0.3 -1.8 -1.7
H -1.0 -0.2 -2.0
H -2.4 -0.4 -0.2

Transition state (Å), 21.6 kcal/mol above it:
B 0.8 -0.8 0.4
C 1.2 0.8 0.5
C -0.4 1.1 0.5
C -0.7 -0.3 0.4
C 0.0 -1.0 -1.0
N -1.8 -0.9 -0.2
H 1.3 -1.7 0.8
H 1.6 1.1 1.5
H 1.7 1.3 -0.3
H -0.8 1.6 1.4
H -0.7 1.7 -0.4
H -0.1 -2.1 -1.2
H -0.1 -0.4 -1.8
H -2.4 -0.2 -0.5

Product (Å), at -44.7 kcal/mol:
B 1.3 -0.7 0.1
C 1.0 0.7 0.7
C -0.4 1.1 0.1
C -1.0 -0.3 -0.2
C 0.1 -1.2 -0.7
N -2.3 -0.6 -0.1
H 2.4 -1.2 0.1
H 0.9 0.6 1.8
H 1.7 1.5 0.5
H -1.0 1.7 0.8
H -0.3 1.6 -0.8
H -0.2 -2.3 -0.6
H 0.3 -1.0 -1.7
H -2.8 0.2 0.3

Changing bonds at start, saddle and product (Å; atoms numbered as listed): B1–C4 1.55, 1.63, 2.42; C5–N6 1.46, 2.00, 2.45; B1–C5 2.70, 1.60, 1.56